[1,3] hydrogen shift, calculated (gas phase, no zero-point energy; closed-shell steps only; ±2 kJ/mol)

barrier in kJ/mol
- B[C@@H](C(C)=N)[C@@H](C)F → B/C(=C(/C)N)C(C)F: 153
- N#CC(N)=S → N#CC(=N)S: 170
- NC(=S)C(N)([SiH3])S → N=C(S)C(N)([SiH3])S: 173
- C=C(PN)SCCC → CCCS/C(C)=P\N: 195
- C/C=C(\NN)N(CC)CC → C/C=C(\[N-]N)[NH+](CC)CC: 200
- NS/C(N)=C\O → N=C(CO)SN: 259
- O=NC1NCNO1 → O/N=C1\NCNO1: 272
- CCC(Br)C(=O)C(C)C → CC/C(Br)=C(\O)C(C)C: 291
- CC1=CC(Cl)CC1=O → CC1=CC(Cl)C=C1O: 322
- C[C@@H]1NC[C@H](N)C1=O → CC1NCC(N)=C1O: 348